Calculated start, saddle point and product (electronic energies, gas phase; from a machine-learned potential, ±0.5 kcal/mol)

O=C=NCCCO → O=C1NCCCO1

14
reactant, positions in Å
C -0.28 0.26 1.01
N 0.71 1.17 0.43
C 1.35 2.09 0.88
O 2.02 3.00 1.19
C -1.04 -0.48 -0.08
C -0.14 -1.30 -1.00
O 0.57 -0.52 -1.94
H 0.25 -0.46 1.64
H -0.97 0.82 1.63
H -1.60 0.23 -0.69
H -1.75 -1.14 0.41
H 0.55 -1.90 -0.39
H -0.75 -1.99 -1.58
H 1.01 0.18 -1.46

14
transition state, 60.4 kcal/mol above the reactant
C -0.71 0.56 0.92
N 0.16 1.56 0.22
C 1.40 1.11 0.16
O 2.51 1.08 0.47
C -0.96 -0.64 0.00
C 0.31 -1.06 -0.74
O 0.91 0.09 -1.36
H -0.23 0.25 1.85
H -1.63 1.07 1.17
H -1.71 -0.35 -0.75
H -1.37 -1.47 0.57
H 1.03 -1.51 -0.05
H 0.08 -1.80 -1.50
H 0.14 1.07 -0.93

14
product, -14.9 kcal/mol relative to the reactant
C -0.88 0.43 0.74
N 0.20 1.31 0.33
C 1.23 1.02 -0.53
O 2.01 1.85 -0.92
C -0.89 -0.78 -0.17
C 0.53 -1.26 -0.31
O 1.34 -0.26 -0.95
H -0.74 0.12 1.77
H -1.82 0.98 0.67
H -1.28 -0.52 -1.15
H -1.52 -1.56 0.25
H 0.96 -1.50 0.66
H 0.61 -2.13 -0.95
H 0.19 2.27 0.60

Bond lengths, start to saddle to product (Å; atoms in order): O7–H14 0.96, 1.32, 3.18; N2–H14 2.16, 1.25, 1.00; C3–O7 3.92, 1.89, 1.35